Addition, calculated barrier and reaction energy (gas phase, electronic energies; relative to separate molecules; closed-shell steps only; from a machine-learned potential)

barrier, reaction energy in kJ/mol
C=C[C@@]12C[C@@H]1O2.[S-]c1c[nH+]oc1 → C[C@H]([C@@H]1ON=CC1=S)[C@@]12C[C@@H]1O2: 56 ± 4, -204 ± 4
C=C=C(P)Cl.CCC=C=C=O → C=C(C(=O)/C=C\CC)C(=P)Cl: 82 ± 9, -230 ± 3
C=C1C=C(C)N1.NCCC(=S)S → C=C1CC(C)(S/C(S)=C/CN)N1: 96 ± 4, -87 ± 4
C=C1N[SiH2]1.C=CSCCC → CCCSC(C)CC1=N[SiH2]1: 111 ± 3, -136 ± 3
CC1(F)C=N1.NC([SiH3])=C=S → C[C@@]1(F)N[C@@H]1NC([SiH3])=C=S: 122 ± 3, -116 ± 3
CC(=O)C(F)=S.CC(C#N)CO → CC(=C=NC(C)(O)C(F)=S)CO: 146 ± 4, 51 ± 4
C=NC(C)CBr.CNC(=N)O → CNC(O)NC/N=C(/C)CBr: 199 ± 3, -8 ± 3
CC(C#N)CS.N=C=CN=O → CC(=C=NC(=N)CN=O)CS: 207 ± 3, 1 ± 3
CN(C)CS.ClC1=C2CC2=CO1 → CN(C)CSC12COC(Cl)=C1C2: 220 ± 9, -123 ± 4
COC(S)C#N.N=C(O)NN → COC(S)C(=N)NNC(=N)O: 221 ± 3, -81 ± 3